Isomers, calculated energies in kcal/mol (gas phase, no zero-point energy; best shapes found; ±0.5 kcal/mol)

C=C(NN)NCO < C/C(CNO)=N/N ≈ C/C(CNO)=N\N < C=C(CNO)NN < CC1(NN)CN1O < C/C(CN[O-])=[NH+]/N
0, 23, 23, 32, 42, 60

CC1=CCC2C=CN=C12 < C#CNC1=CCC=C1C < C[C@@]12C=CN=C1[C@@H]1C[C@@H]12 < C#CNC1=CC(=C)C1C < C#CNC1C(=C)C=C1C < C#CNC1=C(C)[C@H]2C[C@@H]12 < C#CN1[C@@H]2[C@@H]3C[C@@H]3[C@@]21C
0, 33, 46, 59, 63, 78, 98

C=NC(C)C(=N)N < C/C=C(N)/N=N/C < CC1C(N)=NN1C < CC1C(=N)NN1C < C/C=C(N)/N=N\C < CC1=[N+](C)[N-]C1N
0, 23, 30, 32, 38, 60

C=NCC(C)/C(N)=C(/C)F < C=C(F)C(=N)C(C)CNC < C=C(F)[C@]1(N)[C@@H](C)CN1C < C=CCN(C)/C(N)=C(/C)F
0, 2, 9, 12

OCC(Br)Cc1ccccc1 < Br[C@H]1CO[C@@H]2C=CC=C[C@H]2C1 < Br[C@H]1CO[C@H]2C=CC=C[C@@H]2C1 < Br[C@H]1CO[C@]2(C=CC=CC2)C1 < Br[C@H]1CO[C@@H]2C=CCC(=C2)C1
0, 24, 25, 28, 58

CC(=O)C1=CNCC1C < C[C@H]1CN[C@H]2CC(=O)[C@@H]12 < C[C@H]1CN[C@@H]2CC(=O)[C@H]12 ≈ C=C(O)C1=CNCC1C < C[C@H]1CN[C@H]2CC(O)=C12 < C=C(O)[C@]12CN[C@H]1[C@H]2C
0, 12, 13, 13, 39, 52

CN(C=S)CCl < C/C(S)=N/CCl < CC(S)/N=C/Cl < SCC/N=C/Cl ≈ SC/C=N/CCl < S=CCNCCl < SC1CN1CCl
0, 2, 7, 9, 9, 12, 27

CC(S)N(N)[SiH2]C(=O)Cl < C[C@H](S)N1N[C@@](O)(Cl)[SiH2]1 < CC(S)N(N)/[SiH]=C(/O)Cl
0, 21, 45

N=C1C=NCC1 < C=C1C=NCN1 ≈ C=NCCC#N ≈ C=NC(C)C#N < C/N=C\CC#N < C=NC1CC1=N
0, 5, 5, 5, 7, 45

N=CC(=N)[SiH3] < N=CC(N)=[SiH2] < NC1N=C1[SiH3] < NC1([SiH3])C=N1
0, 10, 16, 22